Loss of hydrogen fluoride: 12 computed examples (gas phase, no zero-point energy; products apart; closed-shell steps only; from a machine-learned potential, ±3 kJ/mol)

reaction energy, barrier in kJ/mol
C[C@@H](CN)N(O)[C@H](N)F | CC(CN)N(O)C=N.F | 30 | 118
CCC1=CC(F)(CCl)ONC1 | CCC1=C/C(=C\Cl)ONC1.F | 73 | 201
CN=C=C1CCOC(F)C1 | CN=C=C1C=COCC1.F | 51 | 220
CPOC(C)(F)C=S | C=C(C=S)OPC.F | 64 | 231
C[Si](N)(N)/C(=C\Br)CC(O)F | C[Si](N)(N)C(=C\Br)/C=C/O.F | 76 | 239
C[C@@H]1C2=C(C2)[C@@H](C)C1F | CC1=CC(C)C2=C1C2.F | 49 | 250
CN1CC(F)CN1 | CN1CC=CN1.F | 54 | 278
C[C@@H]1C[C@@]12NC[C@H]2F | C[C@@H]1C[C@]12C=CN2.F | 72 | 278
N#CO[C@@]1(F)C[C@H](Cl)O1 | F.N#COC1=CC(Cl)O1 | 151 | 302
O[C@@H]1C[C@@]1(F)Br | F.OC1C=C1Br | 122 | 306
CC/C(F)=C(/O)COC | CC=C=C(O)COC.F | 118 | 338
C/C(O)=C/C(F)=C\F | CC(O)=C=C=CF.F | 158 | 368